[1,3] shift of a group, calculated barrier (gas phase, electronic energies; closed-shell steps only; machine-learned potential)

barrier in kcal/mol
- F[Si]1(F)C=CSC1=S → F[Si]1(F)C(=S)C1C=S: 60 ± 1
- C=C(Cl)C(C)(C)C(=O)CC → CCC(=O)CC(Cl)=C(C)C: 63 ± 1
- C=C1NC(=C)C1(F)N=O → C=C1NC(=C)C(F)=NO1: 51 ± 1
- CCO/C=C(/O)C=O → CCC(O)(C=O)C=O: 74 ± 1
- CC1(C#CF)CCO1 → CC1=C=C(F)OCC1: 46 ± 1
- O=C1OCCCN1S → SOC1=NCCCO1: 49 ± 1
- C=C1O[C@@]1(C)[C@H](C)S → C[C@H](S)[C@@]1(C)CC1=O: 27 ± 2
- CC/C(=C\O)CSC → CCC(C)(C=[OH+])C[S-]: 78 ± 2
- CNCS/C(OC)=C(\C)O → CNCC(C)(O)C(=S)OC: 53 ± 1
- OCC(Cl)=C=S → C=C(Cl)C(O)=S: 49 ± 1
- C[C@@H]1[C@@H]2C=C(N)[C@H]1CS2 → C[C@@H]1C=C[C@@]2(N)SC[C@@H]12: 35 ± 1
- C=C(C)C(F)(CC)CN → CC/C(CN)=C(/C)CF: 65 ± 1
- CC1=CC(S)C=CO1 → CC1=CC(/C=C\S)O1: 97 ± 2
- O=C(F)C1[SiH2]C1=O → O=C1C=C(F)O[SiH2]1: 15 ± 1
- C[C@@H]1C=C[C@](O)(Br)P1CF → C[C@@H]1[C@H](/C=C(/O)Br)P1CF: 64 ± 2
- S=C=C(CBr)C1NS1 → S=c1[nH]scc1CBr: 40 ± 1